Calculated reactions (electronic energies, gas phase; machine-learned potential)

product, barrier (kJ/mol)

# C[C@H]1[C@@H](F)[C@@H]2CS[C@]12N
C[C@@H]1C(=N)[C@@H](CS)[C@@H]1F	131 ± 3
CC1=C(N)[C@@H](CS)[C@@H]1F	139 ± 3
C=C[C@H](F)[C@H](C)C(N)=S	179 ± 3
C[C@@H]1C(=N)SCC[C@@H]1F	343 ± 3
# C=C=C(C)OC(N=S)OC
C=C(S/N=C/OC)C(C)=O	28 ± 9
C=CC1(C)OC(OC)=NS1	103 ± 9
C=C=C(C)O/C=N/S.C=O	118 ± 9
C=C/C(C)=[O+]\C(=N/[S-])OC	133 ± 9